Isomers, calculated energies in kcal/mol (electronic energies, gas phase; best shapes found; ±0.6 kcal/mol)

NCCC1(S)CCC(=O)N1  0.0
NCCC(=S)CCC(N)=O  10.1
NCC/C(S)=C\CC(N)=O  15.3

---

C[C@]12C[C@H](CC[C@@H]1S)N2  0.0
C[C@@]12CCN1CC[C@@H]2S  4.7
C[C@H]1S[C@@H]1[C@]1(C)CCN1  12.2
C=C[C@H](S)[C@]1(C)CCN1  18.4
C[C@H]1[C@H](S)[C@]2(C)CCN12  22.5

---

N=CC1=C(OC=O)O[SiH2]C1  0.0
N=CC1=C[SiH2]OCOC1=O  1.9
N=C=C1C(=O)O[C@H](O)[C@H]1[SiH3]  30.3
N=C/C(=C/[SiH3])C(=O)OC=O  32.1
N=CC(=C=O)C([SiH3])OC=O  42.9
N=CC1(C=[SiH2])OCOC1=O  58.0
O=C1O[C@H]2NC=C1[C@@H]([SiH3])O2  81.9

---

CC1=NCC2CS[SiH2]N12  0.0
CC1=NC/C(=C\S)N1[SiH3]  35.1
CC1=NCC(C=S)N1[SiH3]  40.1
CC1=NC(C=S)CN1[SiH3]  41.8
C=NC1(C)SC=CN1[SiH3]  50.8
C/C(=N\[SiH3])N1CC=CS1  52.6
C=C1NCC(C=S)N1[SiH3]  52.9
CC(/N=C\CC=S)=N\[SiH3]  60.0

---

CC1=CC(S)=CC(O)O1  0.0
CC(=O)/C=C(/S)CC=O  2.2
C=C1C=C(S)CC(O)O1  2.8
C=C1CC(=S)CC(O)O1  5.9
C=C(O)/C=C(/S)CC=O  14.3

---

C[C@@H]1[C@@H]2CC=C[C@H]1NC2  0.0
NC[C@H]1C[C@H]2C=C[C@@H]1C2  5.6
C#CCCC(C=C)CN  42.9
C[C@H]1C=C=CC[C@@H]1CN  48.6
C[C@@]12CC1=CC[C@@H]2CN  54.8
C[C@@H]1[C@@H]2CC=[C-][C@H]1[NH2+]C2  70.3
C[C@H]1C=[C-][C@H]2C[C@@H]1C[NH2+]2  70.3